Calculated relative energies of isomers, eV (electronic energies, gas phase; best shapes found; from a machine-learned potential, ±0.02 eV)

NC(Cl)C(=O)C=O < N=CC(=O)C(O)Cl < N[C@H]1O[C@H](Cl)C1=O < O[C@]12N[C@H]1O[C@@H]2Cl
0.00, 0.12, 0.54, 1.87

N#CC(N)=C=N < N#CC1N=C1N < N#CC(=N)[C]N < N#CC1=C(N)N1 < N=C=C1NC1=N
0.00, 0.08, 0.92, 1.58, 1.97

O[C@H]1C=NO[C@H]1O < O=CC(O)/C=N\O < CC(O)(C=O)N=O < O=CC(O)CN=O < O=NC/C(O)=C\O < O=NC[C@H]1O[C@H]1O
0.00, 0.26, 0.74, 0.99, 1.34, 1.72

N[Si@H]1CCC[C@H]1[SiH3] < [SiH3]CC1CC[SiH2]N1 < N[SiH2]CC/C=C\[SiH3] < N[SiH2]/C=C\CC[SiH3]
0.00, 0.71, 1.14, 1.15

[C-]#[N+][C@@H](C)[C@H](N)CN < C[C@]1([C@H](N)CN)C=N1 < C[C@@]12N[C@@H]1N[C@@H]2CN < [CH]/N=C(\C)C(N)CN
0.00, 0.97, 1.09, 1.38

CC1=C(C(=O)O)CCS1 < CC1SCC=C1C(=O)O < CC(=S)C1CCOC1=O < C=CC(C(=O)O)C(C)=S < CC(=S)C1=CCOC1O < C=CC1C(=C)SC1(O)O
0.00, 0.18, 0.61, 1.08, 1.60, 2.05